Lowest calculated barriers found (gas phase, electronic energies; products apart, ions in contact; closed-shell steps only)

product, barrier, reaction energy (kJ/mol)

CC(=C=CC(C)C)NO
CC(/C=C\C(C)C)=N\O	189 ± 3	-113 ± 3  ([1,3] hydrogen shift)
CC1=C(C(O)C(C)C)N1	289 ± 9	0 ± 3
CNC(O)=C=CC(C)C	408 ± 3	-118 ± 3

---

C=C(S)CO/C=C/CN
C=C(S)CC(C=O)CN	153 ± 3	-66 ± 3  ([3,3] sigmatropic shift)
C=C1COC(CCN)S1	175 ± 3	-75 ± 3
C=C1COCC(CN)S1	246 ± 9	-71 ± 3
CC(=S)CO/C=C/CN	251 ± 3	-14 ± 3  ([1,3] hydrogen shift)

---

C/N=C1/CC=CCO1
CNC1=CC=CCO1	255 ± 2	5 ± 2  ([1,3] hydrogen shift)
C=N[C@@]12C[C@@H]1CCO2	292 ± 3	71 ± 2
CN=C=C/C=C\CO	303 ± 2	106 ± 2
CN1[C@@H]2C=CCO[C@@H]21	322 ± 9	99 ± 2
C/N=C/C/C=C\C=O	338 ± 2	39 ± 2

---

CC/C(C)=C(\N)O
CCC(C)=C=O.N	163 ± 2	61 ± 2  (loss of ammonia)
CCC(C)=C=N.O	268 ± 2	93 ± 2  (loss of water)
C.C=C(C)C(=N)O	285 ± 2	23 ± 2  (loss of methane)

---

C=C([SiH3])CO/C=C/Br
C=C([SiH3])CC(Br)C=O	120 ± 2	-81 ± 2  ([3,3] sigmatropic shift)
[SiH2]=C1COC(CBr)C1	232 ± 2	-6 ± 2
C=C1COC(CBr)[SiH2]1	253 ± 2	-77 ± 2

---

C=C(Br)CO/C=C/N(C)C
C=C(Br)CC(C=O)N(C)C	108 ± 3	-74 ± 3  ([3,3] sigmatropic shift)
Br.C#CCO/C=C/N(C)C	301 ± 3	146 ± 3  (loss of hydrogen bromide)

---

C[C@@]1(C=O)C[C@@]2(CN=NO2)O1
CC1(C=O)CCC(=O)O1.N#N	95 ± 3	-384 ± 3  (loss of nitrogen)
C=C(C)C=O.O=C1CN=NO1	243 ± 3	-4 ± 3  (retro-[2+2] cycloaddition)
C=C(C=O)CC1(O)CN=NO1	265 ± 3	-42 ± 3
CC(=C=O)CC1(O)CN=NO1	330 ± 3	-24 ± 3

---

CC1(C)C=NC(Cl)N1
CC1(C)C=NC=N1.Cl	80 ± 3	36 ± 2  (loss of hydrogen chloride)
C.Cc1cnc(Cl)[nH]1	295 ± 2	-11 ± 2  (loss of methane)
C=C(C)/C=N\C(N)Cl	309 ± 2	83 ± 2

---

CC/C(CBr)=N\CF
C=N/C(=C/C)CBr.F	239 ± 3	59 ± 2  (loss of hydrogen fluoride)
C.C=C(CBr)/N=C/F	342 ± 2	60 ± 2  (loss of methane)

---

CB(O)P
CB=O.P	233 ± 1	43 ± 1
C.O=BP	264 ± 1	42 ± 1  (loss of methane)
C.OB=P	269 ± 1	142 ± 1  (loss of methane)
C[B-]([OH2+])=P	272 ± 1	214 ± 1  ([1,3] hydrogen shift)

---

C1CC2(CN2)C[SiH2]1
NCC1=CC[SiH2]C1	278 ± 2	-52 ± 2
C=C1CC[SiH2]CN1	278 ± 2	-34 ± 2
C/[NH+]=C1\CC[SiH-]C1	332 ± 2	87 ± 2
C[SiH2]CCC1=NC1	402 ± 2	73 ± 2

---

O/C=N/SC1=CC1CBr
O/C=N/S[C]/C=C/CBr	110 ± 3	9 ± 3  (ring opening)
N#CO.S=C1CC1CBr	203 ± 3	1 ± 3
CC1=CC/1=[S+]/N=C/O.[Br-]	267 ± 3	42 ± 3  (loss of bromide)